Computed barriers and reaction energies (electronic energies, gas phase; relative to the pair in contact; products in contact; closed-shell steps only; ±2 kJ/mol)

reactant: CC(=N)[P:1](C)[CH3:2].[Cl-:3]
product: CC(=N)[P-:1]C.[CH3:2][Cl:3]
bonds: broken P1–C2; formed C2–Cl3
reaction energy: 173 kJ/mol
barrier: 209 kJ/mol

reactant: CP(C)[C:1](=N)[CH3:2].[Cl-:3]
product: CP(C)[C-:1]=N.[CH3:2][Cl:3]
bonds: broken C1–C2; formed C2–Cl3
reaction energy: 302 kJ/mol
barrier: 312 kJ/mol

* * *

reactant: C[C:1](CC(=O)[OH:3])=[NH:2].[Cl-:4]
product: C[C:1](CC(=O)[O-:3])([NH2:2])[Cl:4]
bonds: broken O3–H5; formed C1–Cl4, N2–H5
reaction energy: 6 kJ/mol
barrier: 79 kJ/mol

reactant: C[C:1](=N)[CH2:2]C(=O)O.[Cl-:3]
product: C[C:1](=N)[Cl:3].[O-]C(O)=[CH2:2]
bonds: broken C1–C2; formed C1–Cl3
reaction energy: 186 kJ/mol
barrier: 214 kJ/mol

reactant: CC(=N)[CH2:1][C:2](=O)O.[Cl-:3]
product: CC(=N)[CH2:1][Cl:3].O=[C-:2]O
bonds: broken C1–C2; formed C1–Cl3
reaction energy: 247 kJ/mol
barrier: 260 kJ/mol

reactant: N=[C:1]([CH3:2])[CH2:3]C(=O)O.[Cl-]
product: N=[C:1]=[CH2:2].O=C(O)[CH3:3].[Cl-]
bonds: broken C1–C3, C2–H4; formed C3–H4
reaction energy: 76 kJ/mol
barrier: 309 kJ/mol

* * *

reactant: N#Cc1ccc([CH2:2][CH:1]=N)cc1.[Cl-:3]
product: N#Cc1ccc([CH2-:2])cc1.N=[CH:1][Cl:3]
bonds: broken C1–C2; formed C1–Cl3
reaction energy: 185 kJ/mol
barrier: 244 kJ/mol

reactant: N#[C:2][c:1]1ccc(CC=N)cc1.[Cl-:3]
product: N#[C-:2].N=CCc1cc[c:1]([Cl:3])cc1
bonds: broken C1–C2; formed C1–Cl3
reaction energy: 158 kJ/mol
barrier: 304 kJ/mol

* * *

reactant: CC(=O)[CH2:2][CH:1]=N.[Cl-:3]
product: CC([O-])=[CH2:2].N=[CH:1][Cl:3]
bonds: broken C1–C2; formed C1–Cl3
reaction energy: 162 kJ/mol
barrier: 227 kJ/mol